Computed reactions and barriers (gas phase, electronic energies; reactants and products apart; closed-shell steps only)

CC[CH:1]1CN(O)C1=[S:2]>>CC[C:1]1=C([SH:2])N(O)C1
broken C1–H3; formed S2–H3
barrier 2.91 ± 0.02 eV, energy change 0.84 ± 0.02 eV

CC[CH:1]1[CH2:2][N:3](O)[C:4]1=S>>CC[CH:1]=[CH2:2].O[N:3]=[C:4]=S
broken C1–C4, C2–N3
barrier 2.93 ± 0.09 eV, energy change 1.09 ± 0.02 eV

C=C(Cl)O[OH:3].C[Si](C)(Cl)[N:2]=[CH2:1]>>C=C(Cl)O[O:3][CH2:1][NH:2][Si](C)(C)Cl
broken O3–H4; formed C1–O3, N2–H4
barrier 1.11 ± 0.04 eV, energy change -1.07 ± 0.03 eV

C=[N:1][Si:2](C)(C)Cl.OO[C:4](Cl)=[CH2:3]>>C=[N:1][C:4](Cl)(OO)[CH2:3][Si:2](C)(C)Cl
broken N1–Si2; formed N1–C4, Si2–C3
barrier 1.40 ± 0.03 eV, energy change -0.72 ± 0.03 eV

C[Si](C)(Cl)N=[CH2:1].OO[C:3](Cl)=[CH2:2]>>C[Si](C)(Cl)/N=[CH:1]/[C:3](Cl)(OO)[CH3:2]
broken C1–H4; formed C1–C3, H4–C2
barrier 2.08 ± 0.09 eV, energy change -1.57 ± 0.03 eV

C=C(Cl)O[OH:3].C=N[Si:1](C)(Cl)[CH3:2]>>C=N[Si:1](C)(Cl)[O:3]OC(=C)Cl.[CH4:2]
broken Si1–C2, O3–H4; formed Si1–O3, C2–H4
barrier 2.18 ± 0.03 eV, energy change -0.99 ± 0.03 eV

C/C=[C:1]1\C(/C(F)=N/C)=N[CH2:2]1>>CC=[C:1]=C(N=[CH2:2])/C(F)=N/C
broken C1–C2
barrier 1.78 ± 0.03 eV, energy change 0.51 ± 0.03 eV

C/N=C(\F)[C:4]1=N[CH2:3]/[C:2]1=[CH:1]/C>>C/N=C(\F)[C@@:4]12N=[CH:3][C@@H:2]1[C@H:1]2C
broken C3–H5; formed C1–C4, C2–H5
barrier 3.40 ± 0.09 eV, energy change 0.81 ± 0.03 eV

C/C=C1\C(/[C:2](=N/C)[F:3])=N[CH2:1]1>>C/C=C1\C(=[C:2]=NC)N=[CH:1]1.[FH:3]
broken C1–H4, C2–F3; formed F3–H4
barrier 3.46 ± 0.03 eV, energy change 1.40 ± 0.03 eV

C/C=C1/C[N:1]=C1/C(F)=N/[CH3:2]>>C/C=C1/C[NH:1]/C1=C(\F)N=[CH2:2]
broken C2–H3; formed N1–H3
barrier 3.69 ± 0.04 eV, energy change 0.33 ± 0.03 eV

C/N=C(\F)C1=N[CH2:2]/C1=[CH:1]/C>>C/N=C(\F)C1=N[CH:2]=C1[CH2:1]C
broken C2–H3; formed C1–H3
barrier 3.77 ± 0.03 eV, energy change 1.35 ± 0.03 eV

C/N=C(\F)C1=N[CH2:3]/[C:2]1=[CH:1]/C>>C/N=C(F)/C(=N/[CH3:3])[C:2]#[C:1]C
broken C1–H4, C2–C3; formed C3–H4
barrier 4.59 ± 0.03 eV, energy change 0.28 ± 0.03 eV

C1O[C@@:2]23[C@@H]4C(=[S:1])[C@@:4]12[N:3]43>>C1O[C:2]2=[N:3]C2C2=[C:4]1[S:1]2
broken C2–C4, N3–C4; formed S1–C4
barrier 0.45 ± 0.09 eV, energy change -0.80 ± 0.02 eV

S=C1[C@@H]2N3[C@@:1]24[C@:2]13[CH2:3][O:4]4>>S=C1C2N([C:1]2=[O:4])[C:2]1=[CH2:3]
broken C1–C2, C3–O4
barrier 0.48 ± 0.09 eV, energy change -3.14 ± 0.02 eV

C1O[C@@:3]23[C@@H]4[C:2](=[S:1])[C@@:5]12[N:4]43>>C1O[C@:3]23[C@@H]4[C@:2]2([S:1]3)[C:5]1=[N:4]4
broken C3–N4, C3–C5; formed S1–C3, C2–C3
barrier 1.90 ± 0.03 eV, energy change 0.00 ± 0.02 eV

PS[C:1]1=N[CH2:2]C1.SC1[N:3]=[N:4]1>>PS[C@:1]1([N:3]2[C@H](S)[NH:4]2)C[CH:2]=N1
broken C2–H5; formed C1–N3, H5–N4
barrier 1.34 ± 0.03 eV, energy change -0.51 ± 0.03 eV

PS[C:1]1=[N:2]CC1.S[CH:3]1N=[N:4]1>>PS[C:1]1([N:4]2N=[C:3]2S)CC[NH:2]1
broken C3–H5; formed C1–N4, N2–H5
barrier 1.90 ± 0.03 eV, energy change -0.17 ± 0.03 eV

N=CC1=CCSN(N)[C:1]1([NH2:2])[OH:3]>>N=CC1=CCSN(N)[C:1]1=[O:3].[NH3:2]
broken C1–N2, O3–H4; formed N2–H4
barrier 1.57 ± 0.03 eV, energy change -0.06 ± 0.03 eV

N=CC1=CCS[N:1](N)[C:2]1(O)[NH2:3]>>N=C/C(=C/CS[NH:1]N)[C:2](O)=[NH:3]
broken N1–C2, N3–H4; formed N1–H4
barrier 2.36 ± 0.04 eV, energy change 0.35 ± 0.03 eV

N=CC1=CCSN(N)[C:1]1([NH2:2])[OH:3]>>N=CC1=CCSN(N)[C:1]1=[NH:2].[OH2:3]
broken C1–O3, N2–H4; formed O3–H4
barrier 2.48 ± 0.03 eV, energy change 0.29 ± 0.03 eV

NC1(O)C(C=[NH:1])=[CH:2]CSN1[NH2:3]>>N[C@]1(O)/C(=C/[NH2:1])[C@H:2]2CSN1[NH:3]2
broken N3–H4; formed N1–H4, C2–N3
barrier 2.57 ± 0.04 eV, energy change -0.39 ± 0.03 eV

N=C[C:1]1=[CH:2]CSN(N)C1(N)[OH:3]>>N=C[C@@:1]12[C@@](N)(N(N)SC[CH2:2]1)[O:3]2
broken O3–H4; formed C1–O3, C2–H4
barrier 3.20 ± 0.04 eV, energy change 0.47 ± 0.03 eV